Calculated reaction path (gas phase, no zero-point energy; ±0.7 kcal/mol)

N#CCCC(=O)C(F)(F)F → N#CC/C=C(\O)C(F)(F)F ([1,3] hydrogen shift)

Reactant (Å):
C 0.761 -0.446 0.057
C -0.407 0.414 0.472
O 0.687 -1.609 -0.226
C 2.127 0.272 0.030
F 3.118 -0.558 -0.215
F 2.117 1.222 -0.909
F 2.347 0.868 1.209
C -1.736 -0.302 0.263
C -2.041 -0.469 -1.158
N -2.272 -0.568 -2.287
H -0.368 1.357 -0.073
H -0.271 0.658 1.527
H -2.542 0.270 0.719
H -1.712 -1.285 0.730

Transition state (Å), 76.6 kcal/mol above it:
C 0.747 -0.431 0.467
C -0.376 0.371 0.776
O 0.667 -1.588 0.998
C 1.994 -0.044 -0.312
F 2.888 -1.017 -0.338
F 1.671 0.273 -1.560
F 2.539 1.026 0.268
C -1.704 -0.032 0.128
C -1.860 0.542 -1.214
N -1.956 1.004 -2.271
H -0.231 1.444 0.829
H -0.251 -0.923 1.572
H -2.531 0.313 0.744
H -1.794 -1.116 0.048

Product (Å), at 8.8 kcal/mol:
C 0.718 -0.344 -0.020
C -0.201 0.534 0.380
O 0.539 -1.650 -0.324
C 2.172 0.020 -0.164
F 2.926 -0.714 0.657
F 2.600 -0.198 -1.406
F 2.385 1.303 0.124
C -1.646 0.181 0.595
C -2.472 0.445 -0.589
N -3.111 0.644 -1.532
H 0.108 1.552 0.553
H -0.395 -1.845 -0.427
H -2.048 0.761 1.423
H -1.767 -0.869 0.868

Changing bonds at start, saddle and product (Å; atoms numbered as listed): C2-H12 1.09, 1.52, 2.52; O3-H12 3.02, 1.27, 0.96


C=CC(=O)CB(O)O → C=CC(=C)OB(O)O ([1,3] shift of a group)

Reactant (Å):
C 2.788 -0.657 -1.016
C 1.842 0.227 -0.695
C 0.516 -0.217 -0.177
O 0.240 -1.395 -0.064
C -0.465 0.868 0.206
B -1.816 0.221 0.696
O -1.947 -0.042 2.028
O -2.778 -0.020 -0.240
H 3.751 -0.344 -1.389
H 2.593 -1.714 -0.901
H 2.009 1.291 -0.795
H -0.607 1.514 -0.664
H 0.002 1.480 0.980
H -2.752 -0.496 2.278
H -3.563 -0.463 0.082

Transition state (Å), 24.1 kcal/mol above it:
C 2.098 -0.830 -1.419
C 1.611 0.310 -0.918
C 0.571 0.290 0.103
O 0.143 -0.834 0.588
C -0.248 1.336 0.570
B -1.263 -0.181 0.761
O -1.746 -0.436 2.046
O -2.096 -0.341 -0.359
H 2.895 -0.828 -2.147
H 1.696 -1.779 -1.095
H 1.976 1.277 -1.227
H -0.336 2.247 -0.005
H -0.223 1.470 1.645
H -2.687 -0.272 2.100
H -2.572 -1.171 -0.313

Product (Å), at -14.3 kcal/mol:
C 1.909 -0.864 -1.053
C 1.486 0.390 -0.869
C 0.505 0.781 0.134
O 0.031 -0.247 0.916
C 0.121 2.043 0.337
B -1.234 -0.736 0.803
O -1.521 -1.780 1.636
O -2.097 -0.180 -0.100
H 2.642 -1.096 -1.810
H 1.535 -1.672 -0.441
H 1.875 1.197 -1.477
H 0.536 2.831 -0.271
H -0.602 2.294 1.096
H -2.410 -2.120 1.561
H -2.961 -0.586 -0.133

Changing bonds at start, saddle and product (Å; atoms numbered as listed): C5-B6 1.58, 1.83, 3.13; O4-B6 2.72, 1.56, 1.36


C#CCC(=O)Cc1ccc(N)cc1 → Nc1ccc(Cc2ccco2)cc1

Reactant (Å):
C -1.682 0.351 -1.557
C -0.321 -0.167 -1.979
O -2.086 1.438 -1.886
C -2.471 -0.591 -0.654
C -3.711 -0.033 -0.141
C -4.742 0.417 0.288
C 0.640 -0.101 -0.816
C 0.949 1.127 -0.229
C 1.812 1.205 0.853
C 2.394 0.051 1.383
N 3.214 0.122 2.511
C 2.086 -1.180 0.804
C 1.219 -1.248 -0.279
H -0.407 -1.200 -2.320
H 0.021 0.450 -2.808
H -2.674 -1.501 -1.226
H -1.813 -0.891 0.166
H -5.651 0.821 0.659
H 0.506 2.032 -0.624
H 2.037 2.167 1.296
H 3.655 1.017 2.645
H 3.877 -0.629 2.591
H 2.522 -2.085 1.205
H 0.995 -2.213 -0.717

Transition state (Å), 59.0 kcal/mol above it:
C -2.020 -0.220 -0.938
C -0.772 -0.197 -1.749
O -2.691 0.903 -0.784
C -2.643 -1.220 -0.178
C -3.910 -0.653 0.464
C -3.772 0.653 0.061
C 0.437 -0.041 -0.854
C 0.771 1.203 -0.321
C 1.831 1.341 0.563
C 2.587 0.230 0.942
N 3.604 0.352 1.888
C 2.259 -1.017 0.406
C 1.197 -1.144 -0.478
H -0.698 -1.128 -2.309
H -0.833 0.622 -2.464
H -2.384 -2.266 -0.217
H -2.586 -0.865 0.958
H -4.386 1.523 0.209
H 0.192 2.076 -0.596
H 2.072 2.315 0.969
H 4.014 1.269 1.945
H 4.308 -0.365 1.840
H 2.834 -1.889 0.689
H 0.958 -2.121 -0.880

Product (Å), at -30.0 kcal/mol:
C -2.072 -0.378 -0.611
C -0.890 -0.422 -1.515
O -2.459 0.858 -0.182
C -2.874 -1.330 -0.072
C -3.825 -0.639 0.751
C -3.524 0.675 0.647
C 0.412 -0.131 -0.806
C 0.736 1.162 -0.399
C 1.923 1.427 0.268
C 2.827 0.401 0.546
N 3.999 0.658 1.265
C 2.506 -0.896 0.147
C 1.314 -1.152 -0.520
H -0.849 -1.412 -1.966
H -1.041 0.297 -2.323
H -2.799 -2.389 -0.236
H -4.623 -1.066 1.333
H -3.949 1.566 1.069
H 0.050 1.973 -0.602
H 2.154 2.439 0.578
H 4.339 1.600 1.168
H 4.735 -0.008 1.097
H 3.192 -1.706 0.357
H 1.087 -2.165 -0.825

Bond lengths, start to saddle to product (Å; atoms in order): C4-H17 1.09, 1.19, 2.26; O3-C6 3.58, 1.40, 1.36; C5-H17 2.11, 1.43, 1.07